Isomers, calculated energies in kJ/mol (gas phase, electronic energies; best shapes found; machine-learned potential, ±3 kJ/mol)

C[C@H]1[C@H]2CC[C@H](C2)[C@@H]1N < C[C@H]1[C@H](C)CC=C[C@@H]1N < CCC(C)C/C=C\C=N < C=CC[C@@H](C)[C@H](C)C=N
0, 27, 92, 104